Isomers by computed energy, kcal/mol (gas phase, electronic energies; best shapes found; machine-learned potential, ±0.5 kcal/mol)

isomer,energy
N/N=C1/COCN1,0.0
C=N/C(CO)=N\N,9.1
C/N=C(/CO)N=N,15.5
OCC1=NC[NH2+][N-]1,16.9
NN1CN=C1CO,24.6